Calculated relative energies of isomers, kcal/mol (gas phase, electronic energies; best shapes found; machine-learned potential)

| isomer | energy |
|---|---|
| CC(C)C(C=N)C/C=C/C(N)=O | 0.0 |
| C=CC(/N=C/CC(C)C)C(N)=O | 3.3 ± 0.8 |
| C=CC(N/C=C/C(C)C)C(N)=O | 7.3 ± 0.8 |

| isomer | energy |
|---|---|
| N/C(=C\O)C(=O)CCl | 0.0 |
| [NH3+]/C(C=O)=C(/[O-])CCl | 14.4 ± 0.6 |
| NC(=C\O)/C(O)=C\Cl | 15.0 ± 0.6 |
| N[C@H]1/C(=C/Cl)O[C@H]1O | 21.9 ± 0.6 |
| NC1=C(CCl)OC1O | 29.6 ± 0.6 |

| isomer | energy |
|---|---|
| CS/C=C/CC(F)C=N | 0.0 |
| C=CC(/N=C/CF)SC | 8.0 ± 0.6 |
| C=CC(N/C=C/F)SC | 13.7 ± 0.6 |

| isomer | energy |
|---|---|
| C[C@@H]1[C@H](c2cccs2)C=N[C@H]1CC#N | 0.0 |
| C=CC(CC#N)N/C=C/c1cccs1 | 21.7 ± 1.0 |
| C=C=NC/C=C/N/C=C/c1cccs1 | 48.6 ± 1.0 |

| isomer | energy |
|---|---|
| C=CNC1CCNC1=O | 0.0 |
| C=C[C@H]1N[C@H](C)NC1=O | 3.6 ± 0.6 |
| N=CCC/C=C\C(N)=O | 4.5 ± 0.6 |
| C=CNC(C=C)C(N)=O | 13.9 ± 0.6 |
| C=CN1[C@H](C)[C@H]1C(N)=O | 21.7 ± 0.6 |
| C=CNC(C=C)C(=N)O | 30.0 ± 0.6 |

| isomer | energy |
|---|---|
| C/C=N\[C]/C=C/N | 0.0 |
| C=C/N=C1\CC1N | 2.2 ± 0.5 |
| CC/N=C1C=C/1N | 5.1 ± 0.5 |
| C/C=N/C1=CC1N | 11.5 ± 0.5 |
| CC(N)N=C1C=C1 | 12.0 ± 0.5 |

| isomer | energy |
|---|---|
| CCCCC=N | 0.0 |
| CCC/C=C/N | 1.8 ± 0.4 |
| CCC/[C-]=C/[NH3+] | 70.1 ± 0.4 |

| isomer | energy |
|---|---|
| CC(=O)O/C(C)=C\CN | 0.0 |
| C=C1O[C@H](C)O[C@@H]1CN | 13.7 ± 0.6 |
| C=COC(CN)C(C)=O | 18.4 ± 0.6 |
| C[C@H]1O[C@H]2C[C@@]2(CN)O1 | 29.7 ± 0.6 |
| C[C@@H]1O[C@@H]2[C@@H](N)[C@]2(C)O1 | 30.1 ± 0.6 |
| C=COC(CN)C(=C)O | 32.3 ± 0.6 |

| isomer | energy |
|---|---|
| C=C[C@H](N[C@H]1CCOC1)B(O)O | 0.0 |
| COCC(C=N)C/C=C/B(O)O | 6.4 ± 0.8 |
| C=C[C@H]1NC[C@H](COC)OB1O | 9.2 ± 0.8 |
| C=CC(N/C=C/COC)B(O)O | 15.3 ± 0.8 |

| isomer | energy |
|---|---|
| C=C(F)OC1COC(C)=N1 | 0.0 |
| C=C(F)OC/N=C(/C)C=O | 22.7 ± 0.7 |
| C=C(CO)/N=C/OC(=C)F | 24.8 ± 0.7 |
| C=C(F)O/C=N/C1(C)CO1 | 30.6 ± 0.7 |